Calculated relative energies of isomers, kcal/mol (gas phase, no zero-point energy; best shapes found; machine-learned potential, ±0.7 kcal/mol)

C=CO[Si](C)(C)CC  0.0
CC1OCC[Si]1(C)C  22.3
C[C@H]1O[C@H](C)[Si]1(C)C  39.5
C=COC(C)[SiH](C)C  43.5

CC/C=C/N=C1\SSC1N  0.0
CCC1C=N/C1=C(/N)SS  15.8
CC/C=C/N=C=C(N)SS  19.8
CCCC1N=C1C(=N)SS  20.8
CC/C=C/[N+]#CC(N)S[S-]  47.3